Lowest calculated barriers found (electronic energies, gas phase; products apart; closed-shell steps only; from a machine-learned potential)

Start: C=C(NN)C1(O)CON1
* C=C(NN)C(=N)O.C=O, activation energy 40.4 ± 2.1 kcal/mol, reaction energy -37.6 ± 0.6 kcal/mol
* C/C(=N/N)C1(O)CON1, activation energy 58.2 ± 0.6 kcal/mol, reaction energy -9.7 ± 0.6 kcal/mol
Start: CCNC1C=CON1
* CCN[C@@H]1N[C@@H]1C=O, activation energy 36.0 ± 2.1 kcal/mol, reaction energy -21.7 ± 0.6 kcal/mol
* CCNC(=N)CC=O, activation energy 37.9 ± 2.1 kcal/mol, reaction energy -47.6 ± 0.6 kcal/mol
* CCN.c1cnoc1, activation energy 47.0 ± 0.6 kcal/mol, reaction energy -10.5 ± 0.6 kcal/mol
* C1=CNOC1.CC=N, activation energy 64.8 ± 0.6 kcal/mol, reaction energy 20.6 ± 0.6 kcal/mol
* CCNC1C=C[NH+]1[O-], activation energy 71.6 ± 2.1 kcal/mol, reaction energy 37.4 ± 0.6 kcal/mol
Start: C/C=C(\N=S)C(C)(C)Br
* C=C/C(=N\S)C(C)(C)Br, activation energy 11.1 ± 2.1 kcal/mol, reaction energy -17.1 ± 2.1 kcal/mol
* Br.C=C(C)/C(=C/C)N=S, activation energy 44.4 ± 2.1 kcal/mol, reaction energy 19.9 ± 2.1 kcal/mol
* Br.C=CC(N=S)=C(C)C, activation energy 45.1 ± 2.1 kcal/mol, reaction energy 23.5 ± 2.1 kcal/mol
Start: CC#CC(Cl)SC
* CSC=C=C(C)Cl, activation energy 42.1 ± 0.5 kcal/mol, reaction energy -4.1 ± 0.5 kcal/mol
* C=S.CC=C=CCl, activation energy 47.0 ± 0.5 kcal/mol, reaction energy 27.6 ± 0.5 kcal/mol
* C=C=C=CSC.Cl, activation energy 47.8 ± 0.5 kcal/mol, reaction energy 21.1 ± 0.5 kcal/mol
* CSC1C(C)=C1Cl, activation energy 54.7 ± 2.1 kcal/mol, reaction energy 16.0 ± 0.5 kcal/mol
* CC1CSC=C1Cl, activation energy 65.7 ± 0.5 kcal/mol, reaction energy -34.0 ± 0.5 kcal/mol
* C=C=C=CCl.CS, activation energy 69.9 ± 0.5 kcal/mol, reaction energy 32.7 ± 0.5 kcal/mol